Calculated reactions (gas phase, no zero-point energy; machine-learned potential, ±0.6 kcal/mol)

N#C[N:1]1C(N)=C[C:2]1=O>>N#C/[N:1]=C(\N)C=[C:2]=O
broken N1–C2
ΔE -16 kcal/mol   activation energy 1 kcal/mol

N#C[N:1]1C(=O)C=[C:2]1N>>N#C/[N:1]=C(/[O-])C=[C:2]=[NH2+]
broken N1–C2
ΔE 30 kcal/mol   activation energy 42 kcal/mol